Calculated reactions, lowest barriers found (electronic energies, gas phase; products apart; closed-shell steps only; machine-learned potential)

**BCC(O)/N=C/C**
→ CCN1BCC1O: barrier 0.50 ± 0.02 eV, energy change -1.50 ± 0.02 eV
→ BCC=O.CC=N: barrier 1.92 ± 0.02 eV, energy change 0.58 ± 0.02 eV
→ B/C=C\N=C\C.O: barrier 2.23 ± 0.02 eV, energy change 0.43 ± 0.02 eV  (loss of water)
→ BCC(O)NC=C: barrier 3.00 ± 0.02 eV, energy change 0.22 ± 0.02 eV  ([1,3] hydrogen shift)

**CC(=S)/N=C/C1NS1**
→ CC(=S)/N=C/C=[NH+]\[S-]: barrier 1.12 ± 0.09 eV, energy change -0.17 ± 0.02 eV  (ring opening)
→ CC(=S)/N=C/C=[NH+]/[S-]: barrier 1.16 ± 0.09 eV, energy change -0.27 ± 0.02 eV  (ring opening)
→ Cc1ncc[nH]ss1: barrier 1.41 ± 0.09 eV, energy change -1.03 ± 0.02 eV  ([1,5] shift of a group)

**CC#CCOSC**
→ C=S.CC#CCO: barrier 2.39 ± 0.02 eV, energy change 0.45 ± 0.02 eV
→ C=C=C=C.CSO: barrier 3.19 ± 0.02 eV, energy change 1.03 ± 0.02 eV